Isomers, calculated energies in eV (electronic energies, gas phase; best shapes found; from a machine-learned potential, ±0.02 eV)

| isomer | energy |
|---|---|
| C[BH2-]OC(=[NH2+])CC(=O)O | 0.00 |
| C[BH2-]OC(=[NH2+])C=C(O)O | 0.49 |
| C[BH2-][OH+]C1(N)CC(=O)O1 | 1.65 |

| isomer | energy |
|---|---|
| C=C/C(C(=N)N)=C(/C)N=C | 0.00 |
| C=C/C(C(=N)N)=C(\C)N=C | 0.01 |
| C=NC(=C)/C(=C\C)C(=N)N | 0.10 |
| C=NC1=C(C(=N)N)C(C)C1 | 0.20 |
| C=C[C@]1(C(=N)N)C[C@H]1N=C | 0.55 |

| isomer | energy |
|---|---|
| [BH3-][O+](C)C(C)=O | 0.00 |
| [BH3-][O+](C)CC=O | 0.96 |
| [BH3-][O+](C)C(=C)O | 0.99 |

| isomer | energy |
|---|---|
| CC1CC(=S)C1=O | 0.00 |
| C=C(S)CC=C=O | 0.10 |
| C=CCC(S)=C=O | 0.20 |
| O=C1[C@@H]2C[C@@]1(S)C2 | 0.84 |

| isomer | energy |
|---|---|
| CB1C=CCC(C)(C)C1 | 0.00 |
| C=C(C)C1CCCB1C | 0.43 |
| C=CCB(C)CC(=C)C | 1.09 |
| C=C(C)CCC1CB1C | 1.94 |

| isomer | energy |
|---|---|
| C=C(/C=C/C)CC=N | 0.00 |
| C=C(/C=C\C)CC=N | 0.18 |
| CC=C=C(C)CC=N | 0.61 |
| CC=C=C1CC(N)C1 | 1.06 |

| isomer | energy |
|---|---|
| CS[C@H]1CS[C@H]1C | 0.00 |
| C=CSCCSC | 0.25 |
| C/C=[S+]\[CH-]CSC | 1.57 |

| isomer | energy |
|---|---|
| CC1(F)C=CBON1 | 0.00 |
| C[C@]1(F)NOB2C[C@H]21 | 1.75 |
| B/C=C\C(C)(F)N=O | 2.98 |

| isomer | energy |
|---|---|
| C[C@H]1C[C@H]2CNO[C@](C)(C2)O1 | 0.00 |
| C=NO[C@]1(C)CCC[C@H](C)O1 | 0.19 |
| C=CCCCC(C)(O)ON=C | 0.74 |
| [CH]NO[C@]1(C)CCC[C@H](C)O1 | 1.84 |

| isomer | energy |
|---|---|
| BC1=CCOC1(C)C | 0.00 |
| BCC(=O)C(C)C=C | 0.21 |
| BC(C)(C=C)C(C)=O | 0.29 |
| BC(C)(C=C)C(=C)O | 0.81 |
| B[C@]1(C)C=C[C@@]1(C)O | 1.16 |